Computed reactions, easiest found (electronic energies, gas phase; products apart, ions in contact; closed-shell steps only; machine-learned potential)

{"reactant": "NOCC1(C(F)=S)C=CS1", "reactions_kj_mol": [{"product": "NOC/C(=C/C=S)C(F)=S", "barrier": 112, "reaction_energy": -19, "error": 3, "type": "ring opening"}, {"product": "NOC/C(=C\\C=S)C(F)=S", "barrier": 114, "reaction_energy": -25, "error": 9, "type": "ring opening"}, {"product": "FC(=S)[C@]12CON[C@H](C1)S2", "barrier": 255, "reaction_energy": -53, "error": 9}, {"product": "NO/C=C1/C=CSC1(F)S", "barrier": 264, "reaction_energy": -69, "error": 3}]}

{"reactant": "CCC=C=C(C)CO", "reactions_kj_mol": [{"product": "C=O.CC#CCCC", "barrier": 180, "reaction_energy": 77, "error": 1, "type": "loss of formaldehyde"}, {"product": "CC/C=C\\C(C)C=O", "barrier": 224, "reaction_energy": -81, "error": 1}, {"product": "C#CC(C)CO.C=C", "barrier": 246, "reaction_energy": 118, "error": 1, "type": "loss of ethylene"}, {"product": "C=C(C)C#CCC.O", "barrier": 311, "reaction_energy": 33, "error": 2, "type": "loss of water"}, {"product": "C=O.CC=C=CCC", "barrier": 362, "reaction_energy": 86, "error": 2, "type": "loss of formaldehyde"}]}

{"reactant": "NN1OC=C1Cl", "reactions_kj_mol": [{"product": "N/N=C(\\Cl)C=O", "barrier": 4, "reaction_energy": -272, "error": 2, "type": "ring opening"}]}

{"reactant": "COCO[N+](=O)/C=C/CC#N", "reactions_kj_mol": [{"product": "COC=O.N#CC/C=C/N=[OH+]", "barrier": 217, "reaction_energy": -29, "error": 3}, {"product": "COCO[N+]1=CC2CC2=NO1", "barrier": 270, "reaction_energy": 267, "error": 3}, {"product": "C=[O+]C.N#CC/C=C/ON=O", "barrier": 281, "reaction_energy": 46, "error": 3}]}